Isomers, calculated energies in kcal/mol (gas phase, no zero-point energy; best shapes found; ±0.5 kcal/mol)

PC1=CC(=S)CCS1 < P=C1C=C(S)CCS1 < PC1=C=C(S)CCS1 < PC#CC(S)CC=S
0, 1, 40, 43

---

O=C1C[SiH2]CO1 < C=C1OC[SiH2]O1 < OC1=C[SiH2]CO1 < O=C=C[SiH2]CO < O=CC[SiH2]C=O < OC1=[O+]C[SiH-]C1
0, 1, 14, 19, 23, 48